[R]CC(=O)Cl with isoprene (addition): calculated barriers for 6 substituents R (electronic energies, gas phase; relative to separate molecules; lowest routes found; from a machine-learned potential, ±0.8 kcal/mol)

R = methoxymethyl: C=CC(=C)C.COCCC(=O)Cl → C=CC(=C)CC(O)(Cl)CCOC

R,barrier relative to R = H / kcal/mol,reaction energy / kcal/mol
methylthio,-4.7,-8.1
carboxy,-3.7,-11.7
acetamido,-3.3,-11.4
trifluoromethyl,-1.3,-8.4
H,0.0,-7.1
methoxymethyl,+3.1,-5.8
(R = H: 35.1 kcal/mol)